Isomers by computed energy, eV (gas phase, no zero-point energy; best shapes found; ±0.02 eV)

C/C=C1/SC=CC1C  0.00
C/C=C1/[CH-][S+]=CC1C  1.37
CC=C=CS/C=C/C  1.47
C=C[CH-]/[S+]=C\C=C/C  2.01

C#C/C=C(/N)c1ccc(Cl)cc1  0.00
C#CCC(=N)c1ccc(Cl)cc1  0.04
C#C[C@@H]1N[C@@H]1c1ccc(Cl)cc1  0.92